Easiest reactions found, calculated (electronic energies, gas phase; products apart; closed-shell steps only)

**Cl/C=C1/NO1**
* O=C1NC1Cl, ΔE = -45.7 ± 0.4 kcal/mol, Ea = 12.2 ± 2.1 kcal/mol
* Cl[C@@H]1[C@@H]2ON12, ΔE = 12.4 ± 0.4 kcal/mol, Ea = 70.3 ± 0.4 kcal/mol

---

**CCCC(C)COB(C)CN**
* C=N.CBOCC(C)CCC, ΔE = 28.4 ± 0.8 kcal/mol, Ea = 70.8 ± 0.8 kcal/mol

---

**C[C@@]12COC[C@]1(O)O2**
* CC1(O)COCC1=O, ΔE = -17.1 ± 0.3 kcal/mol, Ea = 39.1 ± 0.3 kcal/mol
* C=C1COCC1(O)O, ΔE = -6.8 ± 0.3 kcal/mol, Ea = 56.1 ± 0.3 kcal/mol
* CC1=COCC1(O)O, ΔE = -14.5 ± 0.3 kcal/mol, Ea = 61.7 ± 0.3 kcal/mol
* CC1(O)COC=C1O, ΔE = -6.0 ± 0.3 kcal/mol, Ea = 63.8 ± 0.3 kcal/mol
* CC1COCC(=O)O1, ΔE = -24.6 ± 0.3 kcal/mol, Ea = 74.4 ± 0.4 kcal/mol
* COCC1(C)OC1=O, ΔE = 6.7 ± 0.3 kcal/mol, Ea = 88.3 ± 0.4 kcal/mol

---

**CCCCC(=N)OC**
* CCCCC(=O)NC, ΔE = -16.9 ± 0.6 kcal/mol, Ea = 57.8 ± 0.6 kcal/mol
* C=C(N)OC.C=CC, ΔE = 34.8 ± 0.6 kcal/mol, Ea = 68.8 ± 0.6 kcal/mol
* CCC/C=C(/N)OC, ΔE = 14.7 ± 0.6 kcal/mol, Ea = 71.7 ± 0.6 kcal/mol
* CCCC=C=N.CO, ΔE = 39.3 ± 0.6 kcal/mol, Ea = 84.9 ± 0.6 kcal/mol
* C=O.CCCC[C]N, ΔE = 61.9 ± 0.6 kcal/mol, Ea = 90.2 ± 0.6 kcal/mol
* CCCC.COC#N, ΔE = 28.1 ± 0.6 kcal/mol, Ea = 106.0 ± 0.6 kcal/mol

---

**C=NC1(C)COCC1=C**
* CC12COC=C1CCN2, ΔE = -11.1 ± 0.6 kcal/mol, Ea = 62.1 ± 0.6 kcal/mol
* C#CCOC/C(C)=N\C, ΔE = 31.4 ± 0.6 kcal/mol, Ea = 71.7 ± 0.7 kcal/mol
* C=NC(C)(C=O)C(=C)C, ΔE = -2.5 ± 0.6 kcal/mol, Ea = 74.4 ± 2.1 kcal/mol
* CC12COCC1=CCN2, ΔE = -8.8 ± 0.6 kcal/mol, Ea = 83.5 ± 2.1 kcal/mol
* C=NC(C)(C)C(=C)C=O, ΔE = -5.5 ± 0.6 kcal/mol, Ea = 89.6 ± 2.1 kcal/mol

---

**C[C@@]1(O)CC[C@H](CCO)O1**
* CC(=O)CCC(O)CCO, ΔE = 5.6 ± 0.4 kcal/mol, Ea = 42.3 ± 0.4 kcal/mol
* C=C1CCC(CCO)O1.O, ΔE = 19.8 ± 0.4 kcal/mol, Ea = 63.1 ± 0.4 kcal/mol
* C=C(O)CCC(O)CCO, ΔE = 18.7 ± 0.4 kcal/mol, Ea = 69.0 ± 0.4 kcal/mol
* CC(O)(O)CC/C=C\CO, ΔE = 13.8 ± 0.4 kcal/mol, Ea = 69.2 ± 0.4 kcal/mol
* C=C[C@H]1CC[C@@](C)(O)O1.O, ΔE = 13.4 ± 0.4 kcal/mol, Ea = 71.3 ± 0.4 kcal/mol
* C/C(O)=C/CC(O)CCO, ΔE = 14.6 ± 0.4 kcal/mol, Ea = 82.0 ± 0.4 kcal/mol
* CCC(CCO)OC(C)=O, ΔE = -5.6 ± 0.4 kcal/mol, Ea = 86.5 ± 0.4 kcal/mol
* C=O.C[C@H]1CC[C@@](C)(O)O1, ΔE = 19.0 ± 0.4 kcal/mol, Ea = 94.1 ± 0.4 kcal/mol

---

**CCC(N)=C=NCN**
* C=N.CCC(N)C#N, ΔE = -6.7 ± 0.6 kcal/mol, Ea = 28.3 ± 0.6 kcal/mol
* CCC(=N)/C=N/CN, ΔE = -17.6 ± 0.6 kcal/mol, Ea = 50.1 ± 0.6 kcal/mol
* NC[NH+]1[C-]=C(N)CC1, ΔE = 29.2 ± 0.6 kcal/mol, Ea = 62.1 ± 2.1 kcal/mol

---

**C[C@@]1(N)N[SiH2]O[C@H]1F**
* CC1=N[SiH2]OC1F.N, ΔE = 15.2 ± 0.6 kcal/mol, Ea = 51.1 ± 0.6 kcal/mol
* CC(=N)C(F)O[SiH2]N, ΔE = 3.8 ± 0.6 kcal/mol, Ea = 57.9 ± 0.6 kcal/mol
* C=C(N)C(F)O[SiH2]N, ΔE = 7.6 ± 0.6 kcal/mol, Ea = 60.8 ± 0.6 kcal/mol
* C=C1N[SiH2]OC1F.N, ΔE = 16.8 ± 0.6 kcal/mol, Ea = 73.8 ± 0.6 kcal/mol
* CC(N)(N[SiH3])C(=O)F, ΔE = 28.6 ± 0.6 kcal/mol, Ea = 80.0 ± 0.6 kcal/mol